Easiest reactions found, calculated (gas phase, electronic energies; products apart)

Start: COC1=C(C=O)OCC1

| product | reaction energy (kcal/mol) | barrier (kcal/mol) |
|---|---|---|
| COC12CCOC1=CO2 | 38 ± 1 | 51 ± 1 |
| CO/C=C1/OCCC1=O | -3 ± 1 | 57 ± 1 |
| C/C=C(/OC)C(=O)C=O | 2 ± 1 | 66 ± 1 |
| C1=C2OCCC2OCO1 | -4 ± 1 | 72 ± 2 |
| [CH-]1[OH+]COC2=C1OCC2 | 71 ± 1 | 73 ± 1 |

Start: NC1=C=CCC=C1

| product | reaction energy (kcal/mol) | barrier (kcal/mol) |
|---|---|---|
| N=C1C=CCC=C1 | -48 ± 1 | 21 ± 1 |
| NC1=CCCC#C1 | 16 ± 1 | 56 ± 1 |

Start: CC[C@@]1(CO)[SiH2][C@]1(C)Br

| product | reaction energy (kcal/mol) | barrier (kcal/mol) |
|---|---|---|
| C=C(CC)C(C)(Br)[SiH2]O | -53 ± 1 | 17 ± 1 |
| CC/C(CO)=C(\C)[SiH2]Br | -45 ± 1 | 35 ± 1 |
| C=O.CC[C@H]1[SiH2][C@]1(C)Br | 20 ± 1 | 89 ± 1 |

Start: C=C(S)C(=O)C=N

| product | reaction energy (kcal/mol) | barrier (kcal/mol) |
|---|---|---|
| NC1CC(=S)C1=O | 6 ± 1 | 35 ± 1 |
| C=C1SC1(O)C=N | 11 ± 1 | 35 ± 2 |
| N=C/C(O)=C1\CS1 | 12 ± 1 | 36 ± 2 |
| N=CC1(O)CC1=S | 26 ± 1 | 37 ± 1 |
| CC1(S)N=CC1=O | 7 ± 1 | 45 ± 2 |
| CC(=S)C(=O)C=N | -2 ± 1 | 61 ± 1 |
| C=C(S)C(O)=C=N | 21 ± 1 | 68 ± 1 |

Start: CC[C@@](Cl)(Br)[C@@H](C)O

| product | reaction energy (kcal/mol) | barrier (kcal/mol) |
|---|---|---|
| Br.C/C=C(/Cl)C(C)O | 20 ± 1 | 47 ± 1 |
| C/C=C(/Br)C(C)O.Cl | 19 ± 1 | 51 ± 1 |
| Br.CC/C(Cl)=C(\C)O | 13 ± 1 | 51 ± 1 |
| CC[C@@](O)(Cl)[C@H](C)Br | -6 ± 1 | 58 ± 1 |
| CC/C(Br)=C(/C)O.Cl | 15 ± 1 | 59 ± 1 |
| CCC(C)(Br)C=O.Cl | 8 ± 1 | 63 ± 1 |
| C=CC(Cl)(Br)CC.O | 17 ± 1 | 75 ± 1 |
| CCC(Cl)(Br)C(C)=O.[H][H] | 25 ± 1 | 93 ± 1 |
| CC=O.CCC(Cl)Br | 17 ± 1 | 94 ± 1 |
| C.CCC(Cl)(Br)C=O | 15 ± 1 | 94 ± 2 |

Start: C[C@@]1(CCl)[C@@H]2C[C@@H]21

| product | reaction energy (kcal/mol) | barrier (kcal/mol) |
|---|---|---|
| C=C/C=C(/C)CCl | -26 ± 1 | 54 ± 1 |
| C/C(=C\Cl)C1CC1 | -17 ± 1 | 73 ± 1 |
| C=C/C=C(\C)CCl | -27 ± 1 | 74 ± 2 |